Substituent effects on [R]C(C)Br, calculated (gas phase, no zero-point energy; closed-shell steps only; lowest routes found; machine-learned potential)

R = bromo: CC(Br)Br → BrCCBr

barrier, reaction energy (kcal/mol)
acetyl: 72.4 ± 0.4, +0.2 ± 0.4
fluoro: 78.6 ± 0.3, +2.7 ± 0.3
methoxy: 68.7 ± 0.4, +6.6 ± 0.3
cyanomethyl: 75.6 ± 0.4, +0.6 ± 0.4
propynyl: 71.0 ± 0.5, -0.5 ± 0.4
ethynyl: 74.0 ± 0.4, -1.0 ± 0.3
acetoxy: 71.7 ± 0.5, +2.2 ± 0.5
difluoromethyl: 76.9 ± 0.4, -0.3 ± 0.4
2-hydroxyethyl: 68.4 ± 0.4, +2.6 ± 0.4
chloromethyl: 74.1 ± 0.4, +1.4 ± 0.3
2-oxopropyl: 69.5 ± 0.5, +0.8 ± 0.5
2-thienyl: 64.5 ± 0.6, +0.9 ± 0.6
4-(trifluoromethyl)phenyl: 68.7 ± 0.9, +0.8 ± 0.9
methyl: 70.1 ± 0.3, +2.4 ± 0.3
vinyl: 68.5 ± 0.4, +2.1 ± 0.3
silyl: 69.2 ± 0.3, -0.1 ± 0.3
trimethylsilyl: 66.3 ± 0.5, +1.0 ± 0.5
aminomethyl: 66.0 ± 0.4, +2.8 ± 0.3
methoxymethyl: 70.8 ± 0.4, +1.2 ± 0.4
formyl: 74.1 ± 0.4, +1.4 ± 0.3
propargyl: 74.6 ± 0.4, +1.4 ± 0.4
fluoromethyl: 74.7 ± 0.4, +1.4 ± 0.3
cyclobutyl: 68.3 ± 0.5, +3.2 ± 0.5
dihydroxyboryl: 69.1 ± 0.4, +0.8 ± 0.4
allyl: 70.5 ± 0.5, +1.7 ± 0.4
isopropyl: 69.1 ± 0.4, +2.1 ± 0.4
carbamoyl: 69.6 ± 0.4, +0.6 ± 0.4
chloro: 77.5 ± 0.3, -1.3 ± 0.3
methoxycarbonyl: 74.3 ± 0.5, -1.1 ± 0.5
hydroxymethyl: 65.7 ± 0.3, +3.0 ± 0.3
bromo: 78.0 ± 0.3, -2.2 ± 0.3
ethyl: 69.9 ± 0.4, +2.7 ± 0.3
trifluoromethoxy: 75.9 ± 0.6, +1.3 ± 0.6